Calculated reaction energies (electronic energies, gas phase; reactants and products apart; machine-learned potential, ±0.6 kcal/mol)

CO[C@H]1C(C)=NCO[C@H]1S

| product | reaction energy (kcal/mol) | kind |
|---|---|---|
| COC(C=S)/C(C)=N\CO | 16.6 |  |
| C=N[C@H](C)[C@H](OC)C(=O)S | 0.7 |  |
| COC/C(C)=N\COC=S | 13.0 |  |


C/C=C(C)/C=C(\C)Br

| product | reaction energy (kcal/mol) | kind |
|---|---|---|
| CC1=C[C@](C)(Br)[C@H]1C | 3.0 | ring closure (ring of 4) |
| C=C(Br)/C=C(/C)CC | 2.3 | [1,5] hydrogen shift |
| Br.CC#C/C(C)=C/C | 28.6 | loss of hydrogen bromide |
| C=C/C(C)=C/C(C)Br | -2.4 | [1,5] hydrogen shift |
| C.C=C(Br)C=C=CC | 33.0 | loss of methane |


CCC1CB1S.COC(F)=S

| product | reaction energy (kcal/mol) | kind |
|---|---|---|
| CCCCB(S)COC(F)=S | -43.5 |  |


N[C@H]1CN[C@@H]2O[C@H]1O2

| product | reaction energy (kcal/mol) | kind |
|---|---|---|
| NC(C=O)CNC=O | -30.3 |  |


C=C1CC(S)ON(C)C1=C

| product | reaction energy (kcal/mol) | kind |
|---|---|---|
| C=C1C[C@H]2ON(C)[C@]1(C)S2 | -11.8 |  |
| C=C(CC=S)C(=C)N(C)O | 12.6 |  |
| C=C(CC=O)/C(CS)=N/C | -33.0 |  |
| C=C(CC(=O)S)/C(C)=N/C | -46.5 |  |
| C=NC(=C)C(=C)CC(O)S | -23.0 |  |


CSN(N)COC#N

| product | reaction energy (kcal/mol) | kind |
|---|---|---|
| C=NN.CSN=C=O | -6.3 |  |
| CSN1COC(=N)N1 | -16.3 |  |
| C=S.N#COCNN | 21.3 |  |
| CSN([NH3+])[CH-]OC#N | 69.1 | [1,3] hydrogen shift |